Loss of water, calculated barrier and reaction energy (gas phase, electronic energies; relative to the pair in contact; products in contact; closed-shell steps only; ±1.8 kJ/mol)

barrier, reaction energy in kJ/mol
- CCO.[Cl-] → C=C.O.[Cl-]: 332, 51
- C=C[O-].OCCCO → C=CCO.C=C[O-].O: 161, -19
- C=[NH2+].CS(=O)CO → C=N.C=[S+]CO.O: 179, 18
- OCCF.[Br-] → C=CF.O.[Br-]: 335, 24
- OCC1CCC1.[Cl-] → C=C1CCC1.O.[Cl-]: 338, 36
- C=[NH2+].CS(=O)CO → C/[S+]=C/O.C=N.O: 194, -36